Addition: 19 computed examples (electronic energies, gas phase; relative to separate molecules; closed-shell steps only; from a machine-learned potential)

(barrier; kcal/mol)
C#CCl.CS/C(N)=C\O → CSC(=N)C(O)/C=C/Cl: 26.9 ± 0.6
C=C(P)C1=CC1.CON[SiH2]C → CON[SiH](C)CC(P)=C1CC1: 33.1 ± 0.8
C1=NC2=C(C1)S2.CNB(C)CO → C=[NH+][B-](C)(CO)C12N=CCC1S2: 5.8 ± 0.9
C=C(P)C1=CC1.CON[SiH2]C → C=C(P)C1([SiH](C)NOC)CC1: 36.2 ± 0.8
BrC1=NCCO1.O=C=C1CC1F → O=C([C@@H]1C[C@H]1F)[C@@]1(Br)N=CCO1: 41.1 ± 0.8
C#CN(N)CC.CP1CBNS1 → C#C[N+](N)(CC)[BH-]1CP(C)SN1: 2.9 ± 0.8
OCO/C=N/O.S=CC1CNO1 → O/N=C/OCO[C@@H](S)[C@@H]1CNO1: 28.3 ± 0.8
C=NC/N=C\Cl.S/C=C1/CN1 → CN(C/N=C\Cl)C1(C=S)CN1: 27.0 ± 0.8
C/C(N)=C(\C)Cl.N#CC1=CNS1 → C=C(N)[C@@](C)(Cl)[C@H]1NS[C@@H]1C#N: 23.8 ± 0.9
P/C=C(\Cl)CS.PCC1CCC1 → PC[C@@](Cl)(CS)[C@H]1C[C@@H](CP)C1: 92.3 ± 0.9
C=C1NSC1=O.NBCN=O → NB(CN=O)CC1=C(O)SN1: 47.0 ± 0.8
COC#CO.NC(F)OCF → CO[C][C@@H](O)N[C@@H](F)OCF: 51.9 ± 2.2
C/C(O)=C(\C)F.C[C@@H]1CO[C@H]1P → C/C(F)=C(\C)O[PH3]C1OCC1C: 42.0 ± 0.8
CC1CC=NC1.NCC(O)[SiH3] → C[C@@H]1CN[C@@H](NC[C@H](O)[SiH3])C1: 48.3 ± 0.8
CCO/C=C/N.CO/C=C/CP → CCO[C@@H](C=N)[C@@H](CCP)OC: 32.5 ± 0.8
C=C/C=C/[SiH3].CC1(SS)CO1 → C=CC[C@@H]([SiH3])SS[C@@]1(C)CO1: 37.1 ± 0.8
C#CC(=C)OC.O=CC=C=S → C=C=C(CC(=O)C=C=S)OC: 46.5 ± 0.8
C/C(Cl)=C/CF.C/C=C/CF → C=C[C@@H](CF)[C@@H](CF)[C@@H](C)Cl: 39.8 ± 0.8
C=C/C=C/[SiH3].CC1(SS)CO1 → C[C@@]1(SS)O[C@@H]1C/C=C\C[SiH3]: 54.7 ± 0.8